Calculated reactions, lowest barriers found (gas phase, no zero-point energy; products apart; from a machine-learned potential, ±3 kJ/mol)

**C=N[C@](F)(CC)C[C@@H](C)F**
- C=N/C(=C/C(C)F)CC.F: barrier 196 kJ/mol; energy change 82 kJ/mol
- C=N/C(=C\C)CC(C)F.F: barrier 212 kJ/mol; energy change 78 kJ/mol
- C#[N+][C-](CC)CC(C)F.F: barrier 217 kJ/mol; energy change 189 kJ/mol
- C/N=C(/F)CC(C)F.C=C: barrier 257 kJ/mol; energy change 109 kJ/mol
- C=NC(F)(/C=C\C)CC.F: barrier 266 kJ/mol; energy change 78 kJ/mol
- C=CCC(F)(CC)N=C.F: barrier 283 kJ/mol; energy change 72 kJ/mol
- C=NC(F)(/C=C/C)CC.F: barrier 284 kJ/mol; energy change 67 kJ/mol